Calculated reactions (gas phase, electronic energies; closed-shell steps only; from a machine-learned potential, ±0.6 kcal/mol)

reaction, barrier (kcal/mol)
C#CCC(C)(F)C(=C)O >> C=C1CC(=O)C(C)(F)C1  58.5
C#CCC(C)(F)C(=C)O >> C=C1CC(C)(F)C(=C)O1  60.5
C#CCC(C)(F)C(=C)O >> C#C/C=C(\C)C(=C)O.F  62.3